Lowest calculated barriers found (gas phase, no zero-point energy; reactants and products apart; closed-shell steps only; machine-learned potential)

Reactions of C/N=C/CC=S.C=C/C(Br)=N\O

| product | reaction energy (kcal/mol) | barrier (kcal/mol) | kind |
|---|---|---|---|
| C/N=C/C=C/SC(C)/C(Br)=N\O | -26 ± 1 | 22 ± 1 | addition |
| C=CC(Br)(N=O)SCC/C=N/C | -5 ± 1 | 31 ± 1 | addition |
| C=C/C(Br)=N\OSCC/C=N/C | -6 ± 1 | 50 ± 1 | addition |


Reactions of CCCC(CNN)OC

| product | reaction energy (kcal/mol) | barrier (kcal/mol) | kind |
|---|---|---|---|
| CCCC(C=N)OC.N | -14 ± 1 | 76 ± 1 | loss of ammonia |


Reactions of C#CC(=C=O)C#CN(C)N

| product | reaction energy (kcal/mol) | barrier (kcal/mol) | kind |
|---|---|---|---|
| C#CC(=C=O)/C=[C-]/[N+](C)=N | 11 ± 1 | 52 ± 1 | [1,4] hydrogen shift |
| C#CC(=C=C=NC)C(N)=O | -45 ± 1 | 57 ± 2 | [1,5] shift of a group |
| C#C/C(C#C[N+](=C)N)=C\[O-] | 24 ± 1 | 63 ± 1 | [1,6] hydrogen shift |


Reactions of CS/C(OC(C)=S)=C(/C)C#N

| product | reaction energy (kcal/mol) | barrier (kcal/mol) | kind |
|---|---|---|---|
| C=C=S.CSC(=O)C(C)C#N | 14 ± 1 | 49 ± 1 |  |
| C=C(C#N)C(=O)SC.CC=S | 12 ± 1 | 52 ± 1 |  |
| C/[S+]=C(/C)O/C([S-])=C(\C)C#N | 27 ± 1 | 70 ± 1 | [1,5] shift of a group |
| CN=C=C(C)C(=S)OC(C)=S | 20 ± 1 | 71 ± 1 | [1,5] shift of a group |


Reactions of COC(C)(O)/N=N\S

| product | reaction energy (kcal/mol) | barrier (kcal/mol) | kind |
|---|---|---|---|
| COC(C)=O.N#N.S | -65 ± 1 | 3 ± 1 |  |
| C/C(O)=N\N=S.CO | 15 ± 1 | 29 ± 1 | loss of methanol |
| CC(=O)/N=N\S.CO | 9 ± 1 | 49 ± 1 | loss of methanol |


Reactions of CC/C(C)=C(\N)Cl

| product | reaction energy (kcal/mol) | barrier (kcal/mol) | kind |
|---|---|---|---|
| CCC(C)=C=N.Cl | 23 ± 1 | 39 ± 1 | loss of hydrogen chloride |
| C/C=C(/C)C(=N)Cl.[H][H] | 28 ± 1 | 65 ± 1 | loss of hydrogen |
| CCC(C)C(=N)Cl | -8 ± 1 | 67 ± 1 | [1,3] hydrogen shift |
| C.C=C(C)C(=N)Cl | 11 ± 1 | 68 ± 1 | loss of methane |
| CC1(C(N)Cl)CC1 | 5 ± 1 | 89 ± 2 |  |